Calculated reactions (gas phase, no zero-point energy; closed-shell steps only)

Cl[SiH2:1][CH2:2][Br:3] → Cl[SiH:1]([CH3:2])[Br:3] (rearrangement): broken Si1-H4, C2-Br3; formed Si1-Br3, C2-H4; barrier 58.0 ± 0.3 kcal/mol   ΔE -39.4 ± 0.3 kcal/mol

Br[CH2:2][SiH2:1][Cl:3] → Br[CH:2]([SiH3:1])[Cl:3] (rearrangement): broken Si1-Cl3, C2-H4; formed Si1-H4, C2-Cl3; barrier 95.2 ± 0.3 kcal/mol   ΔE 42.9 ± 0.3 kcal/mol

F[c:3]1cc[c:2](C[SiH3:1])cc1 → F[C@@H:3]1C=C[C@@:2]2(C=C1)C[SiH2:1]2 (rearrangement): broken Si1-H4; formed Si1-C2, C3-H4; barrier 66.2 ± 0.7 kcal/mol   ΔE 42.2 ± 0.6 kcal/mol

F[c:2]1ccc([CH2:1][SiH3])cc1 → F[CH:2]1C=CC(=[CH:1][SiH3])C=C1 ([1,5] hydrogen shift): broken C1-H3; formed C2-H3; barrier 100.5 ± 0.7 kcal/mol   ΔE 28.6 ± 0.6 kcal/mol